Loss of ethanol, calculated (gas phase, electronic energies; products apart; closed-shell steps only; ±0.6 kcal/mol)

barrier, reaction energy in kcal/mol
C[BH2-]O/C(C)=[NH+]\CCO | CBOC(C)=N.CCO | 67.9 | -10.7
C[BH-](C)[SH+]CO | CBS.CCO | 65.5 | -13.1
CCOCCCS | C=CCS.CCO | 71.7 | 17.3
CCO[C@H](C)[C@@H](F)[C@@H](C)N | C/C=C(\F)C(C)N.CCO | 75.6 | 16.3
CCOC/C(Cl)=C(\C)BS | C=C(Cl)C(=C)BS.CCO | 64.3 | 12.9